Calculated reaction path (gas phase, no zero-point energy; ±2 kJ/mol)

CC1=C(O)CNS1 → CC1=S=NCC1O ([1,4] hydrogen shift)

Reactant (Å):
C 2.115 0.398 -0.232
C 0.701 0.215 0.196
C -0.361 -0.084 -0.557
O -0.307 -0.248 -1.913
C -1.674 -0.044 0.185
N -1.365 -0.208 1.609
S 0.181 0.529 1.861
H 2.203 0.221 -1.301
H 2.776 -0.290 0.296
H 2.456 1.412 -0.021
H -1.074 -0.748 -2.199
H -2.368 -0.828 -0.125
H -2.158 0.925 0.027
H -1.226 -1.200 1.781

Transition state (Å), 240 kJ/mol above it:
C 2.016 0.500 -0.202
C 0.646 0.250 0.323
C -0.426 -0.381 -0.355
O -0.236 -0.709 -1.680
C -1.725 0.122 0.227
N -1.382 -0.209 1.637
S 0.075 0.539 1.887
H 2.025 0.370 -1.282
H 2.738 -0.186 0.239
H 2.335 1.514 0.032
H -0.982 -1.237 -1.972
H -2.586 -0.475 -0.068
H -1.916 1.191 0.075
H -0.685 -1.237 0.750

Product (Å), at 77 kJ/mol:
C 2.092 0.053 0.127
C 0.639 0.148 0.439
C -0.468 -0.329 -0.460
O -0.419 0.502 -1.621
C -1.752 -0.154 0.370
N -1.584 0.873 1.414
S -0.041 1.070 1.610
H 2.287 0.462 -0.865
H 2.425 -0.985 0.133
H 2.690 0.603 0.850
H -1.063 0.173 -2.253
H -1.974 -1.098 0.878
H -2.601 0.104 -0.262
H -0.334 -1.374 -0.750

Changing bonds at start, saddle and product (Å; atoms numbered as listed): N6-H14 1.02, 1.53, 3.36; C3-H14 2.73, 1.42, 1.09


CC1(C)C=C(F)SCC1 → C=C.CC(C)=CC(F)=S (retro-[4+2] cycloaddition)

Reactant (Å):
C -0.513 1.302 -1.377
C -0.066 0.143 -0.483
C 0.769 -0.829 -1.322
C -1.293 -0.568 0.026
C -1.535 -0.881 1.295
F -2.698 -1.469 1.635
S -0.522 -0.653 2.696
C 1.004 -0.277 1.800
C 0.765 0.712 0.671
H -1.134 2.002 -0.821
H 0.354 1.840 -1.763
H -1.088 0.934 -2.227
H 1.622 -0.309 -1.764
H 0.170 -1.246 -2.132
H 1.140 -1.660 -0.724
H -2.049 -0.852 -0.697
H 1.677 0.137 2.548
H 1.432 -1.210 1.435
H 0.265 1.593 1.078
H 1.730 1.037 0.271

Transition state (Å), 217 kJ/mol above it:
C -0.479 0.949 -1.774
C -0.287 -0.087 -0.695
C 0.769 -1.106 -1.030
C -1.420 -0.380 0.071
C -1.455 -1.159 1.216
F -2.665 -1.179 1.826
S -0.159 -1.770 2.032
C 1.156 0.340 1.891
C 0.866 1.056 0.746
H -1.203 1.707 -1.482
H 0.463 1.437 -2.020
H -0.840 0.461 -2.682
H 1.637 -0.621 -1.475
H 0.353 -1.791 -1.773
H 1.076 -1.689 -0.169
H -2.306 0.226 -0.093
H 0.676 0.581 2.827
H 2.071 -0.231 1.955
H 0.152 1.865 0.796
H 1.623 1.136 -0.021

Product (Å), at 137 kJ/mol:
C -0.879 0.523 -1.992
C -0.642 -0.438 -0.868
C 0.586 -1.272 -1.017
C -1.524 -0.468 0.153
C -1.502 -1.244 1.377
F -2.616 -0.953 2.087
S -0.450 -2.289 2.015
C 1.673 0.882 1.910
C 1.490 1.721 0.894
H -1.816 1.064 -1.882
H -0.061 1.245 -2.030
H -0.882 -0.001 -2.949
H 1.443 -0.620 -1.192
H 0.482 -1.901 -1.905
H 0.782 -1.899 -0.157
H -2.381 0.192 0.095
H 1.024 0.891 2.774
H 2.475 0.158 1.908
H 0.685 2.443 0.896
H 2.141 1.713 0.031

Bond lengths, start to saddle to product (Å; atoms in order): C2-C9 1.53, 2.17, 3.51; S7-C8 1.81, 2.49, 3.82


CC1=CC(=O)NCC1 → CC1=CC(O)=NCC1 ([1,3] hydrogen shift)

Reactant (Å):
C -1.509 1.245 1.235
C -0.668 0.375 0.358
C -1.042 0.011 -0.876
C -0.254 -0.930 -1.701
O -0.680 -1.396 -2.745
N 0.965 -1.283 -1.185
C 1.612 -0.458 -0.181
C 0.624 -0.140 0.926
H -1.721 0.738 2.179
H -0.977 2.164 1.483
H -2.452 1.501 0.758
H -1.973 0.339 -1.315
H 1.541 -1.798 -1.830
H 2.467 -1.003 0.213
H 1.978 0.477 -0.617
H 1.056 0.596 1.605
H 0.419 -1.040 1.515

Transition state (Å), 189 kJ/mol above it:
C -1.504 1.266 1.230
C -0.661 0.392 0.361
C -1.045 -0.003 -0.863
C -0.160 -0.902 -1.586
O -0.404 -1.549 -2.671
N 1.060 -1.181 -1.207
C 1.680 -0.452 -0.117
C 0.633 -0.120 0.945
H -1.713 0.766 2.177
H -0.973 2.188 1.470
H -2.446 1.517 0.751
H -1.981 0.294 -1.310
H 0.859 -1.834 -2.345
H 2.479 -1.050 0.314
H 2.126 0.472 -0.500
H 1.039 0.611 1.645
H 0.400 -1.018 1.528

Product (Å), at 44 kJ/mol:
C -1.529 1.264 1.195
C -0.616 0.400 0.391
C -0.890 -0.009 -0.854
C 0.043 -0.926 -1.509
O -0.475 -1.548 -2.592
N 1.238 -1.167 -1.150
C 1.715 -0.382 -0.015
C 0.646 -0.106 1.033
H -1.784 0.769 2.134
H -1.035 2.202 1.455
H -2.448 1.489 0.658
H -1.797 0.265 -1.374
H 0.234 -2.106 -2.931
H 2.556 -0.908 0.432
H 2.098 0.568 -0.402
H 1.020 0.615 1.762
H 0.411 -1.022 1.586

Bond lengths, start to saddle to product (Å; atoms in order): N6-H13 1.01, 1.33, 2.25; O5-H13 2.43, 1.34, 0.96